Calculated reaction energies (gas phase, no zero-point energy; machine-learned potential, ±0.03 eV)

NC1CN=C1C#CCF
  C=N/C(C#CCF)=C/N   ΔE -0.58 eV
  C=N/C(C#CCF)=C\N   ΔE -0.61 eV
  N=CCN=C=C=CCF   ΔE +0.06 eV
  N=CC/N=C/C#CCF   ΔE -0.20 eV
  [C-]#[N+]CC(N)C#CCF   ΔE -0.17 eV
  NC1CNC1=C=C=CF   ΔE +0.48 eV